Calculated reactions (electronic energies, gas phase; relative to separate molecules; ±0.5 kcal/mol)

Reactions of C#N.C=NCCC
→ CC/C=N/CC=N: activation energy 34.5 kcal/mol  (addition)
→ CC/C=N\CC=N: activation energy 36.4 kcal/mol  (addition)
→ C=NC/N=C/CC: activation energy 38.5 kcal/mol  (addition)
→ N=CN1CCCC1: activation energy 63.6 kcal/mol